Computed reactions and their energies (gas phase, no zero-point energy; reactants and products apart; machine-learned potential, ±3 kJ/mol)

Reactant: C=CCC(C)(O)C#N
Product: C=CC.CC(=O)C#N
Reaction energy: 73 kJ/mol

Reactant: C=CCC(C)(O)C#N
Product: C=CCN=C=C(C)O
Reaction energy: 159 kJ/mol

Reactant: C=CCC(C)(O)C#N
Product: C=CCC(C)=O.[C-]#[NH+]
Reaction energy: 130 kJ/mol

Reactant: C=CCC(C)(O)C#N
Product: C[C@@H]1C[C@](C)(C#N)O1
Reaction energy: 25 kJ/mol

Reactant: C=CCC(C)(O)C#N
Product: C=CCC(=C)C#N.O
Reaction energy: 60 kJ/mol

Reactant: C=CCC(C)(O)C#N
Product: C=C/C=C(\C)C#N.O
Reaction energy: 33 kJ/mol

Reactant: C=CCC(C)(O)C#N
Product: C.C=CCC(=O)C#N
Reaction energy: 70 kJ/mol

Reactant: CC(=O)NCC(=O)/C=C\Br
Product: C/C(O)=N\CC(=O)/C=C\Br
Reaction energy: 63 kJ/mol

Reactant: CC(=O)NCC(=O)/C=C\Br
Product: C=C1NCC(=O)CC(Br)O1
Reaction energy: 74 kJ/mol

Reactant: CC(=O)NCC(=O)/C=C\Br
Product: CC(=O)N/C=C(O)\C=C/Br
Reaction energy: 40 kJ/mol

Reactant: CC(=O)NCC(=O)/C=C\Br
Product: C=NC(C)=O.O=C=CCBr
Reaction energy: 149 kJ/mol

Reactant: CC(=O)NCC(=O)/C=C\Br
Product: C[C@@]12NCC(=C[C@H](Br)O1)O2
Reaction energy: 181 kJ/mol

Reactant: CC(=O)NCC(=O)/C=C\Br
Product: C=C=O.NCC(=O)/C=C\Br
Reaction energy: 178 kJ/mol

Reactant: CC(=O)NCC(=O)/C=C\Br
Product: CC(=O)N1CC(=O)C1CBr
Reaction energy: 31 kJ/mol

Reactant: CC(=O)/C=C/[Si](C)(C)C.CS
Product: CSC(C)(O)/C=C/[Si](C)(C)C
Reaction energy: -34 kJ/mol

Reactant: CC(=O)/C=C/[Si](C)(C)C.CS
Product: CSC(/C=C(\C)O)[Si](C)(C)C
Reaction energy: -51 kJ/mol

Reactant: CC(=O)/C=C/[Si](C)(C)C.CS
Product: CC(O)(/C=C/[Si](C)(C)C)CS
Reaction energy: -40 kJ/mol

Reactant: O=N[C@@H]1CC[C@@H](Cl)CO1
Product: O=CC(Cl)CC/C=N\O
Reaction energy: -44 kJ/mol

Reactant: O=N[C@@H]1CC[C@@H](Cl)CO1
Product: Cl.O=NC1CCC=CO1
Reaction energy: 64 kJ/mol

Reactant: O=N[C@@H]1CC[C@@H](Cl)CO1
Product: Cl.O=NC1CC=CCO1
Reaction energy: 82 kJ/mol

Reactant: O=N[C@@H]1CC[C@@H](Cl)CO1
Product: O/N=C1\CCC(Cl)CO1
Reaction energy: -76 kJ/mol

Reactant: O=N[C@@H]1CC[C@@H](Cl)CO1
Product: O=N/C=C/CC(Cl)CO
Reaction energy: 49 kJ/mol